Computed reactions, easiest found (electronic energies, gas phase; products apart; closed-shell steps only)

product, reaction energy, barrier (kcal/mol)

**CC(C)/C=N/OC(=O)CS**
CC(C)C#N.O=C(O)CS	-35.0 ± 0.7	34.3 ± 0.7
**CS/C=N/OC(=O)Cc1ccncc1**
CSC#N.O=C(O)Cc1ccncc1	-29.4 ± 1.0	36.6 ± 1.0
CS/C=[NH+]/[O-].O=C=Cc1ccncc1	47.9 ± 1.0	48.5 ± 1.0
**C=NOC(=O)CC(C)(C)C**
C#N.CC(C)(C)CC(=O)O	-32.5 ± 0.7	35.4 ± 0.7
C=[NH+][O-].CC(C)(C)C=C=O	44.5 ± 0.7	57.5 ± 0.7
C=C(C)C.C=NOC(=C)O	44.5 ± 0.7	68.8 ± 0.7
C=NO/C(O)=C\C(C)(C)C	24.6 ± 0.7	73.8 ± 0.7
CC(C)(C)C=C=O.CN=O	46.5 ± 0.7	75.4 ± 0.7
CC(C)(C)CC(=O)OC=N	-36.2 ± 0.7	81.9 ± 0.7
**CC/C=N/OC(C)=O**
CC(=O)O.CCC#N	-35.7 ± 0.6	35.1 ± 0.6
C=C=O.CC/C=[NH+]/[O-]	46.8 ± 0.6	54.4 ± 0.6
C=C=O.CC/C=N/O	34.4 ± 0.6	74.3 ± 0.6
**COC/C=N/OC(=O)CCC#N**
COCC#N.N#CCCC(=O)O	-33.0 ± 0.8	35.2 ± 0.8
C=CNOC(=O)CCC#N.C=O	16.8 ± 0.8	57.3 ± 0.8
COC/C=N/O.N#CCC=C=O	37.3 ± 0.8	77.3 ± 0.8
**CN(C)/C=N/OC(=O)Cc1ccc(F)cc1**
CN(C)C#N.O=C(O)Cc1ccc(F)cc1	-24.5 ± 1.1	59.3 ± 1.2